Computed reactions and their energies (electronic energies, gas phase; reactants and products apart; closed-shell steps only; from a machine-learned potential, ±0.6 kcal/mol)

reaction, reaction energy (kcal/mol)
CNCC(O)[SiH2]Cl>>C=CO.CN[SiH2]Cl  -2.2
CNCC(O)[SiH2]Cl>>CNCC[SiH](O)Cl  -51.0
CNCC(O)[SiH2]Cl>>CN/C=C/[SiH2]Cl.O  -0.8
CNCC(O)[SiH2]Cl>>CNC.O=C[SiH2]Cl  24.6
BC(=C=O)CC.C[C@@]1(F)C[C@H]1F>>CCC(BC[C@@H](F)[C@H](C)F)=C=O  -45.6
BC(=C=O)CC.C[C@@]1(F)C[C@H]1F>>CCC(B[C@H](F)C[C@@H](C)F)=C=O  -42.4
CC1OC(=N)C(=S)O1>>C=COC(=N)C(=O)S  12.5
CC1OC(=N)C(=S)O1>>C=COC(=N)C(O)=S  16.2
CC1OC(=N)C(=S)O1>>C=COC(=S)C(N)=O  4.2
CC1OC(=N)C(=S)O1>>C=COC(=S)C(=N)O  16.6
CC1OC(=N)C(=S)O1>>Cc1oc(N)c([S-])[o+]1  23.6
ONCCC1=C(O)CS1>>C=C(O)C(=S)CCNO  -8.1
ONCCC1=C(O)CS1>>N=CCC1=C(O)CS1.O  -24.4
ONCCC1=C(O)CS1>>O=C1CSC1CCNO  -14.2
ONCCC1=C(O)CS1>>CSC(=C=O)CCNO  -4.8